Computed reactions, easiest found (gas phase, no zero-point energy; products apart; closed-shell steps only; machine-learned potential, ±0.7 kcal/mol)

reaction, barrier, reaction energy (kcal/mol)
CN(C)[C@@H]1C=C[C@@H](C(=O)O)C=C1>>C=NC.O=C(O)C1C=CC=CC1,49,+13
CN(C)[C@@H]1C=C[C@@H](C(=O)O)C=C1>>CN(C)[C@H]1[C@H]2C=C(C(=O)O)C[C@H]21,51,+5
CN(C)[C@@H]1C=C[C@@H](C(=O)O)C=C1>>CN(C)C1=C[C@H]2[C@@H](C1)[C@@H]2C(=O)O,63,-1
CN(C)[C@@H]1C=C[C@@H](C(=O)O)C=C1>>CN(C)C1C=CCC=C1.O=C=O,77,-6
C1=CC(c2ccco2)C=CC1>>c1ccccc1.c1ccoc1,52,-9
C1=CC(c2ccco2)C=CC1>>C1=C[C@H]2[C@H]3[C@@H](C1)[C@@H]1C=C[C@]32O1,61,+55
C1=CC(c2ccco2)C=CC1>>C1=C(c2ccco2)C[C@H]2C[C@@H]12,64,+5
C1=CC(c2ccco2)C=CC1>>C1=C[C@H]2[C@@H](C1)[C@H]2c1ccco1,65,+11
C1=CC(c2ccco2)C=CC1>>C1=C[C@H]2C(=CC1)[C@]21C=CCO1,98,+51
CS(=O)C1C=CC(Br)C=C1>>BrC1C=CC=CC1.C=S=O,37,+18
CS(=O)C1C=CC(Br)C=C1>>C[S+](O)[C-]1C=CC(Br)C=C1,46,+17
CS(=O)C1C=CC(Br)C=C1>>[CH2-][S+](O)C1C=CC(Br)C=C1,52,+30
CS[C@@H]1C=C[C@H](N(C)C)C=C1>>C=NC.CSC1C=CC=CC1,49,+13
CS[C@@H]1C=C[C@H](N(C)C)C=C1>>CSC1=C[C@H]2[C@@H](C1)[C@H]2N(C)C,62,+6
Fc1ccc(C2C=CCC=C2)cc1>>Fc1ccc(C2=C[C@H]3C[C@H]3C2)cc1,64,+7
Fc1ccc(C2C=CCC=C2)cc1>>FC1=C[C@H]2C3=C[C@@H]1[C@@H]1CC=C[C@H]3[C@@H]12,87,+66
CN(C)[C@@H]1C=C[C@H](CF)C=C1>>C=NC.FCC1C=CC=CC1,56,+13
CN(C)[C@@H]1C=C[C@H](CF)C=C1>>CN(C)C1=C[C@@H]2[C@H](C1)[C@@H]2CF,61,+5
CN(C)[C@@H]1C=C[C@H](CF)C=C1>>CN(C)[C@H]1[C@H]2C=C(CF)C[C@H]21,61,+9
CC(=O)O[C@@H]1C=C[C@@H](CF)C=C1>>CC(=O)O[C@H]1C=CC=C[C@@H]1CF,40,0
CC(=O)O[C@@H]1C=C[C@@H](CF)C=C1>>C=C1O[C@@H]2C=C[C@@H](CF)C[C@@H]2O1,69,+15
OC1C=CCC=C1>>Oc1ccccc1.[H][H],49,-3
OC1C=CCC=C1>>O.c1ccccc1,53,-23
OC1C=CCC=C1>>O[C@H]1[C@H]2C=CC[C@@H]12,59,+13
OC1C=CCC=C1>>OC1=C[C@H]2C[C@H]2C1,69,+8
OC1C=CCC=C1>>C1=C[C@H]2O[C@H]2CC1,74,+12
OC1C=CCC=C1>>C1=CC=CCC=1.O,85,+55
OC1C=CCC=C1>>C=CC/C=C\C=O,92,+14